Isomers, calculated energies in kcal/mol (electronic energies, gas phase; best shapes found; machine-learned potential)

isomer,energy
C=C(C)C(/C=C/C)=C(C)C,0.0
C=C/C=C(\C(=C)C)C(C)C,2.6 ± 0.4
C=CC1C(=C(C)C)C1(C)C,17.4 ± 0.4
C/C=C1/C(=C(C)C)C1(C)C,22.5 ± 0.4

---

isomer,energy
C/[NH+]=C(\C)[BH-](C)S,0.0
CNC(C)BSC,4.2 ± 0.5
C/[NH+]=C(\C)[BH2-]SC,9.2 ± 0.5
C=C([BH2-][SH+]C)NC,31.5 ± 0.5
CNC1(C)[BH2-][SH+]C1,33.4 ± 0.5
C=[S+][BH2-]C(C)NC,44.0 ± 0.5

---

isomer,energy
O=N[C@H]1[C@H]2C(=O)NCN12,0.0
[O-]/N=C/C1=NC[NH+]=C1O,12.6 ± 0.6
[O-]NC1C2=[N+]1CN=C2O,47.3 ± 2.1
O=NC1C2=C(O)NCN21,48.6 ± 0.6

---

isomer,energy
C=C(F)/C(C)=C/F,0.0
CC1=CCC1(F)F,0.1 ± 0.5
CC1=C(F)CC1F,6.3 ± 0.5